Lowest calculated barriers found (gas phase, electronic energies)

reactant: C/C=C1/C(Cl)N1CF
product: C[C@@H]1/C(=N/CF)[C@H]1Cl
barrier: 1.58 ± 0.09 eV
reaction energy: -0.17 ± 0.02 eV

reactant: C/C=C1/C(Cl)N1CF
product: C[C@@H]1/C(=N\CF)[C@H]1Cl
barrier: 1.59 ± 0.09 eV
reaction energy: -0.19 ± 0.02 eV

reactant: C/C=C1/C(Cl)N1CF
product: C=C/C(=C\Cl)NCF
barrier: 2.04 ± 0.09 eV
reaction energy: -1.10 ± 0.02 eV